Calculated reactions, lowest barriers found (gas phase, electronic energies; products apart; machine-learned potential, ±0.6 kcal/mol)

C=C(F)[C@](O)(Cl)[C@H](C)N
- C=C(F)C(=O)C(C)N.Cl: energy change +8.7 kcal/mol, barrier 37.1 kcal/mol  (loss of hydrogen chloride)
- CC(N)/C(O)=C(/F)CCl: energy change +2.0 kcal/mol, barrier 38.8 kcal/mol  ([1,3] shift of a group)
- C=C(F)/C(O)=C(\C)N.Cl: energy change +12.8 kcal/mol, barrier 44.9 kcal/mol  (loss of hydrogen chloride)
- C/C(F)=C(\O)Cl.CC=N: energy change +24.8 kcal/mol, barrier 59.0 kcal/mol
- C[C@@H]1N[C@@](C)(F)[C@]1(O)Cl: energy change -1.3 kcal/mol, barrier 71.9 kcal/mol
- C#C[C@](O)(Cl)[C@H](C)N.F: energy change +29.4 kcal/mol, barrier 74.9 kcal/mol  (loss of hydrogen fluoride)
- C=C(F)C(=O)Cl.CCN: energy change +14.8 kcal/mol, barrier 92.8 kcal/mol